Computed reactions, easiest found (gas phase, electronic energies; relative to separate molecules; products apart, ions in contact; closed-shell steps only; machine-learned potential)

**CN1CCC1(C)/N=C/F**
* C=NCC/C(C)=N/CF, barrier 48.0 ± 0.6 kcal/mol, ΔE -1.1 ± 0.6 kcal/mol
* C/N=C/C/C(C)=N\CF, barrier 53.5 ± 0.6 kcal/mol, ΔE -4.0 ± 0.7 kcal/mol
* C/N=C(C)\N=C\F.C=C, barrier 74.0 ± 2.1 kcal/mol, ΔE 14.1 ± 0.7 kcal/mol  (retro-[2+2] cycloaddition)

---

**C/N=C/[C@@]1(C)OC[C@@H]2C[C@@H]21**
* C/N=C/C1(C)OCC=C1C, barrier 71.0 ± 2.1 kcal/mol, ΔE -7.8 ± 0.7 kcal/mol
* C=C1CCOC1(C)/C=N/C, barrier 72.0 ± 0.7 kcal/mol, ΔE -4.2 ± 0.7 kcal/mol
* CN=C=C(C)[C@H]1C[C@H]1CO, barrier 76.3 ± 0.7 kcal/mol, ΔE 20.3 ± 0.7 kcal/mol

---

**Cc1nc(=O)os1.O=c1[nH]c(Br)no1**
* Cc1nc(=O)os1.Oc1nc(Br)no1, barrier 23.2 ± 1.0 kcal/mol, ΔE 6.8 ± 1.0 kcal/mol  (hydrogen shift, carried by another molecule)
* CC1=NC(O)(n2oc(=O)nc2Br)OS1, barrier 36.9 ± 1.0 kcal/mol, ΔE 13.3 ± 1.0 kcal/mol  (addition)

---

**C=N/C(C=C(C)C)=N\N**
* C=N/C(=C/C(=C)C)NN, barrier 36.8 ± 0.7 kcal/mol, ΔE 13.3 ± 0.6 kcal/mol  ([1,5] hydrogen shift)
* C#N.CC(C)C=C=NN, barrier 59.2 ± 0.6 kcal/mol, ΔE 23.9 ± 0.6 kcal/mol  (loss of hydrogen cyanide)

---

**C/[O+]=C(/C)OC(C)=O**
* C=C(OC)OC(C)=[OH+], barrier 34.2 ± 0.3 kcal/mol, ΔE 20.2 ± 0.3 kcal/mol  ([1,5] hydrogen shift)
* COC1C[O+]=C(C)O1, barrier 75.2 ± 0.3 kcal/mol, ΔE 5.3 ± 0.3 kcal/mol
* C[O+]=C(C)C.O=C=O, barrier 75.7 ± 0.3 kcal/mol, ΔE -12.8 ± 0.3 kcal/mol  (loss of carbon dioxide)
* C=C(O)O/C(C)=[O+]\C, barrier 83.5 ± 0.4 kcal/mol, ΔE 19.9 ± 0.3 kcal/mol  ([1,3] hydrogen shift)

---

**C#C[SiH3].OCPNCS**
* C=C([SiH3])P(CO)NCS, barrier 35.9 ± 0.6 kcal/mol, ΔE -34.9 ± 0.6 kcal/mol  (addition)
* OCPNCS/C=C/[SiH3], barrier 49.0 ± 0.7 kcal/mol, ΔE -31.3 ± 0.6 kcal/mol  (addition)
* [SiH3]/C=C/OCPNCS, barrier 50.7 ± 0.6 kcal/mol, ΔE -26.5 ± 0.6 kcal/mol  (addition)